Calculated reactions, lowest barriers found (gas phase, no zero-point energy; relative to separate molecules; products apart, ions in contact; closed-shell steps only)

Start: O=C(CO)OC(O)O

| product | barrier (kJ/mol) | reaction energy (kJ/mol) |
|---|---|---|
| O=C(O)CO.O=CO | 57 ± 1 | -1 ± 1 |
| O.O=COC(=O)CO | 205 ± 1 | 55 ± 1 |
| OC(O)OC1(O)CO1 | 247 ± 1 | 137 ± 1 |
| O/C=C(/O)OC(O)O | 323 ± 1 | 118 ± 1 |

Start: C[C@]1(N)NCC[C@@H]1N

| product | barrier (kJ/mol) | reaction energy (kJ/mol) |
|---|---|---|
| CC(=N)C(N)CCN | 232 ± 2 | 37 ± 2 |
| CC1=NCCC1N.N | 257 ± 2 | 32 ± 2 |
| CC1=C(N)CCN1.N | 286 ± 2 | 57 ± 2 |
| C=C1NCCC1N.N | 303 ± 2 | 64 ± 2 |
| CC1(N)C=CCN1.N | 310 ± 2 | 65 ± 2 |
| C.NC1=NCCC1N | 332 ± 2 | 10 ± 2 |
| C.N=C1NCCC1N | 349 ± 2 | 23 ± 2 |

Start: C=C/C=C(\S)OC

| product | barrier (kJ/mol) | reaction energy (kJ/mol) |
|---|---|---|
| C/C=C\C(=S)OC | 90 ± 2 | -56 ± 2 |
| C=CC=C=S.CO | 168 ± 2 | 84 ± 2 |
| C/C=C/C(=S)OC | 189 ± 2 | -69 ± 2 |
| COC1(S)C=CC1 | 208 ± 2 | 53 ± 2 |
| COC(=S)C1CC1 | 208 ± 9 | -38 ± 2 |
| C/C=C\C1(S)CO1 | 323 ± 2 | 32 ± 2 |

Start: C[C@]1(S)COC[C@@H]1O

| product | barrier (kJ/mol) | reaction energy (kJ/mol) |
|---|---|---|
| CC1=COCC1O.S | 276 ± 3 | 62 ± 2 |
| CC1=C(O)COC1.S | 282 ± 2 | 71 ± 2 |
| C=C1COCC1O.S | 293 ± 2 | 96 ± 2 |
| COCC(O)C(C)=S | 317 ± 2 | 50 ± 2 |
| C[C@@H]1[C@@H](O)CO[C@@H]1S | 332 ± 2 | -5 ± 2 |
| COCC(C)(S)C=O | 366 ± 2 | 36 ± 2 |
| CC(S)COCC=O | 367 ± 2 | 39 ± 2 |
| C=C(O)C(C)(S)CO | 383 ± 2 | 10 ± 2 |

Start: C=C=C=C(CC)C(F)PO

| product | barrier (kJ/mol) | reaction energy (kJ/mol) |
|---|---|---|
| CC#C[C@]1(CC)[C@@H](F)P1O | 189 ± 3 | -58 ± 3 |
| C=C=C=C(/C=P\O)CC.F | 246 ± 3 | 3 ± 3 |
| CC#C[C@]1(CC)[C@H](F)P1O | 247 ± 3 | -51 ± 3 |
| CC#C/C(=C\C)C(F)PO | 253 ± 3 | -59 ± 3 |

Start: CNO[C@](C)(OBr)[C@@H](C)Br

| product | barrier (kJ/mol) | reaction energy (kJ/mol) |
|---|---|---|
| C=N.C[C@@H](Br)[C@](C)(O)OBr | 245 ± 3 | -75 ± 3 |

Start: C/N=C(\S)N=C=NCBr

| product | barrier (kJ/mol) | reaction energy (kJ/mol) |
|---|---|---|
| CN=C=N/C(S)=N/CBr | 113 ± 3 | -12 ± 3 |
| C/N=C(\[S-])NC#[N+]CBr | 153 ± 3 | 100 ± 3 |
| CN/C(S)=N\C1=NC1Br | 193 ± 3 | 45 ± 3 |
| CN(CBr)/C(S)=N\C#N | 256 ± 3 | -54 ± 3 |
| CNC(=S)N=C=NCBr | 273 ± 3 | -67 ± 3 |

Start: C=CC(C)(C(=C)C)/C([SiH3])=C\O

| product | barrier (kJ/mol) | reaction energy (kJ/mol) |
|---|---|---|
| C=C(C)[C@]1(C)[C@@H](C)[C@@]1([SiH3])C=O | 110 ± 3 | -24 ± 3 |
| C=C(C)[C@]1(C)C([SiH3])=CO[C@H]1C | 214 ± 3 | -74 ± 3 |
| C=C[C@]1(C)/C(=C\O)[SiH2]C[C@@H]1C | 224 ± 3 | -107 ± 3 |
| C=C(C)C1(C)CC[SiH2]/C1=C/O | 242 ± 9 | -113 ± 3 |
| C=C[C@]1(C)C([SiH3])=COC[C@@H]1C | 268 ± 3 | -69 ± 3 |
| C=C(C)C1(C)CCOC=C1[SiH3] | 281 ± 3 | -65 ± 3 |
| C=C[C@]1(C)C(=C)C[C@@]1([SiH3])CO | 284 ± 9 | 39 ± 3 |
| C.C=C/C(C(=C)C)=C(/[SiH3])C=O | 290 ± 3 | 22 ± 3 |

Start: C[O+](CN)CCN

| product | barrier (kJ/mol) | reaction energy (kJ/mol) |
|---|---|---|
| C.NCCOC=[NH2+] | 305 ± 2 | -78 ± 2 |

Start: Cl/C=C1\CCS1.O=COPCF

| product | barrier (kJ/mol) | reaction energy (kJ/mol) |
|---|---|---|
| O[C@H](OPCF)[C@@H](Cl)C1=CCS1 | 145 ± 4 | -11 ± 4 |
| O=COPC[C@]1([C@H](F)Cl)CCS1 | 318 ± 9 | -125 ± 4 |

Start: CC1=C(OC(=O)Cl)C(C)CN1

| product | barrier (kJ/mol) | reaction energy (kJ/mol) |
|---|---|---|
| C.CC1=NCC=C1OC(=O)Cl | 333 ± 3 | 44 ± 3 |

Start: NNn1ccon(N)o1

| product | barrier (kJ/mol) | reaction energy (kJ/mol) |
|---|---|---|
| NN/N=C\C=O.NN=O | 34 ± 3 | -230 ± 3 |
| NN/N=C/C=O.NN=O | 43 ± 3 | -227 ± 3 |
| N=NO/C=C\N(O)NN | 133 ± 3 | -76 ± 3 |
| N=N.NN1OCC=NO1 | 169 ± 3 | 11 ± 3 |